[1,2] shift of a group, calculated barrier and reaction energy (gas phase, electronic energies; closed-shell steps only)

(barrier, reaction energy; kcal/mol)
[N-]=[N+]=C[C@H]1CCC[C@@H]([N+](=O)[O-])C1 → [N-]=[N+]=C[C@H]1CCC[C@@H](ON=O)C1: 63 ± 1, 2 ± 1
CCCN(C)C#CSP(C)Cl → CCC[N+](C)=C=C([S-])P(C)Cl: 36 ± 1, 6 ± 1
C=CC(S/C=C/C(C)C)[N+](=O)[O-] → C=CC(ON=O)S/C=C/C(C)C: 49 ± 1, 1 ± 1
C=CSC(C=C)[N+](=O)[O-] → C=CSC(C=C)ON=O: 48 ± 1, 0 ± 1
CC(C)P(CO)C(C)C → C=P(O)(C(C)C)C(C)C: 70 ± 1, -7 ± 1
C=C1CC(C)(Cl)SNCC1=O → C=C1CC(C)(Cl)[NH+]([S-])CC1=O: 57 ± 2, 14 ± 1
C[C@]1(ON)C[C@]1(C)Cl → C[C@]1([NH2+][O-])C[C@]1(C)Cl: 67 ± 2, 17 ± 1
C=CC(Br)S/C=C/S(C)=O → C=CC(Br)S/C=C/OSC: 56 ± 1, 1 ± 1
NC(=O)[C@H]1CCC[C@H](OO)C1 → NC(=O)[C@H]1CCC[C@H]([OH+][O-])C1: 80 ± 1, 41 ± 1
CC(=O)B1NC1C → CC1N[B-]1(C)C#[O+]: 29 ± 1, -8 ± 1
CP1CC2=COC1O2 → CP1C[C@H]2[C]O[C@@H]1O2: 24 ± 1, -3 ± 1
CC1=C(C(=O)C#N)NN1F → CC1=N[NH+](F)/C1=C(\[O-])C#N: 46 ± 1, 16 ± 1